Computed reactions, easiest found (gas phase, no zero-point energy; reactants and products apart; closed-shell steps only; machine-learned potential)

From NC(CBr)N(S)C(F)F
  NCC(Br)N(S)C(F)F   barrier 45.1 ± 0.6 kcal/mol   reaction energy 4.1 ± 0.6 kcal/mol
  NC(CBr)[NH+]([S-])C(F)F   barrier 48.8 ± 0.6 kcal/mol   reaction energy 18.1 ± 0.6 kcal/mol
  FC(F)/N=C/CBr.NS   barrier 49.6 ± 0.7 kcal/mol   reaction energy 20.4 ± 0.6 kcal/mol
  FC(F)NS.N=CCBr   barrier 52.7 ± 0.6 kcal/mol   reaction energy 18.6 ± 0.6 kcal/mol
  Br.C=C(N)N(S)C(F)F   barrier 64.0 ± 0.6 kcal/mol   reaction energy 17.8 ± 0.7 kcal/mol
  CBr.N=CN(S)C(F)F   barrier 79.1 ± 0.7 kcal/mol   reaction energy 15.6 ± 0.6 kcal/mol


From COC[SiH](C)OC
  CO[Si](C)(C)OC   barrier 62.4 ± 0.5 kcal/mol   reaction energy -52.0 ± 0.5 kcal/mol
  CO[Si]1(C)COC1.[H][H]   barrier 80.3 ± 0.5 kcal/mol   reaction energy 29.3 ± 0.5 kcal/mol
  C=O.COC[SiH2]C   barrier 82.2 ± 0.5 kcal/mol   reaction energy 49.6 ± 0.5 kcal/mol


From NC1N=CC(=S)N=N1
  N#N.N/C=N/C=C=S   barrier 12.9 ± 0.6 kcal/mol   reaction energy -42.0 ± 0.6 kcal/mol
  N#N.N/C=N\C=C=S   barrier 16.7 ± 0.6 kcal/mol   reaction energy -40.1 ± 0.6 kcal/mol
  Nc1ncc(S)nn1   barrier 41.9 ± 0.6 kcal/mol   reaction energy -38.6 ± 0.6 kcal/mol
  NC1=N[C@H]2S[C@H]2N=N1   barrier 44.0 ± 2.1 kcal/mol   reaction energy -12.8 ± 0.6 kcal/mol
  NC1=[N+]=NC([S-])=CN1   barrier 51.6 ± 0.6 kcal/mol   reaction energy -8.8 ± 0.6 kcal/mol


From COCC(=S)SCCl
  C=C(S)SCCl.C=O   barrier 54.9 ± 0.6 kcal/mol   reaction energy 18.1 ± 0.6 kcal/mol
  CO/C=C(/S)SCCl   barrier 56.1 ± 0.6 kcal/mol   reaction energy 5.1 ± 0.6 kcal/mol
  COCC=S.S=CCl   barrier 73.9 ± 0.6 kcal/mol   reaction energy 30.7 ± 0.6 kcal/mol
  COC=C=S.SCCl   barrier 78.6 ± 0.6 kcal/mol   reaction energy 37.7 ± 0.6 kcal/mol


From CN/N=C/C(=O)OC
  CN.COC(=O)C#N   barrier 58.5 ± 0.6 kcal/mol   reaction energy -3.4 ± 0.6 kcal/mol
  C=[NH+]N/C=C(\[O-])OC   barrier 71.6 ± 0.6 kcal/mol   reaction energy 51.4 ± 2.1 kcal/mol
  CNN=C=C=O.CO   barrier 79.2 ± 0.6 kcal/mol   reaction energy 55.0 ± 0.6 kcal/mol
  C/N=N/C=C=O.CO   barrier 91.3 ± 0.6 kcal/mol   reaction energy 41.3 ± 0.6 kcal/mol
  C=O.CN/N=C/[C]O   barrier 106.0 ± 0.6 kcal/mol   reaction energy 83.1 ± 0.6 kcal/mol


From C[C@H]([C@@H](C)N)[C@H](O)S
  C[C@@H](N)[C@@H](C)C=S.O   barrier 36.7 ± 0.6 kcal/mol   reaction energy 15.4 ± 0.6 kcal/mol
  C/C(=C\O)C(C)N.S   barrier 66.3 ± 0.6 kcal/mol   reaction energy 21.9 ± 0.6 kcal/mol
  C/C=C(\C)C(O)S.N   barrier 75.2 ± 0.6 kcal/mol   reaction energy 19.0 ± 0.6 kcal/mol
  C/C(=C/S)C(C)N.O   barrier 76.3 ± 0.6 kcal/mol   reaction energy 15.2 ± 0.6 kcal/mol
  CCC(C)N.OC=S   barrier 77.9 ± 0.6 kcal/mol   reaction energy 14.1 ± 0.6 kcal/mol
  CCC(C)N.O=CS   barrier 93.8 ± 0.6 kcal/mol   reaction energy 13.2 ± 0.6 kcal/mol
  CC=N.CCC(O)S   barrier 106.3 ± 0.6 kcal/mol   reaction energy 20.9 ± 0.6 kcal/mol


From NN(O)[C@H](C=O)[C@H](F)NSCl
  N.O=C[C@@H](N=O)[C@H](F)NSCl   barrier 34.3 ± 0.8 kcal/mol   reaction energy 6.3 ± 0.8 kcal/mol
  N/N=C/C(F)NSCl.O=CO   barrier 36.7 ± 0.8 kcal/mol   reaction energy -37.2 ± 0.8 kcal/mol
  NN=O.O/C=C/C(F)NSCl   barrier 39.2 ± 0.8 kcal/mol   reaction energy 5.5 ± 0.8 kcal/mol
  N=N[C@H](C=O)[C@H](F)NSCl.O   barrier 40.0 ± 0.8 kcal/mol   reaction energy -17.1 ± 0.8 kcal/mol
  NN(O)/C(=C\O)C(F)NSCl   barrier 45.7 ± 0.8 kcal/mol   reaction energy 1.5 ± 0.8 kcal/mol
  F.NN(O)/C(C=O)=C/NSCl   barrier 52.3 ± 0.8 kcal/mol   reaction energy 3.0 ± 0.8 kcal/mol
  F.NN(O)C(C=O)/C=N/SCl   barrier 52.9 ± 0.8 kcal/mol   reaction energy 13.6 ± 0.8 kcal/mol


From CCOC(=O)SC(O)F
  CCOC(O)=S.O=CF   barrier 18.0 ± 0.6 kcal/mol   reaction energy 11.4 ± 0.6 kcal/mol
  CCOC(=O)SC=O.F   barrier 43.8 ± 0.6 kcal/mol   reaction energy 6.2 ± 0.6 kcal/mol
  CCOC(=O)S.O=CF   barrier 52.1 ± 0.6 kcal/mol   reaction energy 6.4 ± 0.6 kcal/mol
  C=C.O=C(O)SC(O)F   barrier 52.2 ± 0.6 kcal/mol   reaction energy 19.4 ± 0.6 kcal/mol


From C#CC#CPC.O=NPSCO
  C=C=C=C(OCSPN=O)PC   barrier 55.2 ± 2.2 kcal/mol   reaction energy -16.2 ± 2.2 kcal/mol


From CC1=CC(Br)(C(C)C)C1
  C=C(C)/C=C(/Br)C(C)C   barrier 36.7 ± 0.7 kcal/mol   reaction energy -3.0 ± 0.6 kcal/mol
  CC(C)[C@]12C[C@]1(C)[C@H]2Br   barrier 41.0 ± 0.7 kcal/mol   reaction energy 17.1 ± 0.6 kcal/mol
  C=CC.CC1C=C(Br)C1   barrier 66.6 ± 0.6 kcal/mol   reaction energy 31.1 ± 0.6 kcal/mol
  CC(C)=CC(Br)=C(C)C   barrier 121.6 ± 2.1 kcal/mol   reaction energy -7.3 ± 0.6 kcal/mol


From C=C[C@H]1CC[C@@H](Br)[C@H](C)O1
  C/C=C\CCC(Br)C(C)=O   barrier 50.5 ± 0.7 kcal/mol   reaction energy -0.6 ± 0.7 kcal/mol
  Br.C=CC1CCC=C(C)O1   barrier 55.8 ± 0.7 kcal/mol   reaction energy 15.5 ± 0.7 kcal/mol
  Br.C=C[C@H]1CC=C[C@H](C)O1   barrier 57.2 ± 0.7 kcal/mol   reaction energy 22.2 ± 0.7 kcal/mol
  C=C[C@H](O)CC[C@@H](Br)C=C   barrier 71.3 ± 0.7 kcal/mol   reaction energy 15.4 ± 0.7 kcal/mol
  C=CCCCC(Br)C(C)=O   barrier 75.3 ± 2.1 kcal/mol   reaction energy 0.1 ± 0.7 kcal/mol
  C=C=CCC[C@@H](Br)[C@H](C)O   barrier 80.0 ± 0.7 kcal/mol   reaction energy 23.9 ± 0.7 kcal/mol
  C[C@@H]1O[C@H]2CC[C@H](C2)[C@H]1Br   barrier 113.4 ± 0.8 kcal/mol   reaction energy -16.6 ± 0.7 kcal/mol


From CCN1C=C(C)C=NOC1
  C=C.CC1C=NCON=C1   barrier 68.5 ± 0.7 kcal/mol   reaction energy 28.6 ± 0.7 kcal/mol
  CCN1C=C(C)C(=N)OC1   barrier 68.6 ± 0.7 kcal/mol   reaction energy -40.5 ± 0.7 kcal/mol
  CC/N=C/C(C)=C\N1CO1   barrier 70.0 ± 0.7 kcal/mol   reaction energy 25.9 ± 0.7 kcal/mol